Calculated reaction energies (gas phase, no zero-point energy; reactants and products apart; closed-shell steps only)

FN1[C@H]2C(=[CH2:3])[C@H:4]21.NSC[CH:1]=[O:2] → NSC[C@H:1]([OH:2])[CH2:3]C1=[C:4]2[C@H]1N2F (addition): broken C4-H5; formed C1-C3, O2-H5; reaction energy 2 ± 3 kJ/mol

* * *

O=C(F)C1=C[NH:1][CH:2]=C=N1 → O=C(F)/C(C=[NH:1])=N/C#[CH:2] (ring opening): broken N1-C2; reaction energy 20 ± 3 kJ/mol

O=C(F)[C:1]1=CNC=C=[N:2]1 → [O-]C(F)=[C:1]=C/[NH+]=C\C#[N:2] (ring opening): broken C1-N2; reaction energy 101 ± 9 kJ/mol

O=C(F)C1=CN[CH:1]=[C:2]=N1 → O=C(F)c1c[nH+][c-:1][cH:2]n1 ([1,2] hydrogen shift): broken C1-H3; formed C2-H3; reaction energy -66 ± 3 kJ/mol

O=C(F)C1=C[NH:1][CH:2]=C=N1 → [O-]/C(F)=C1\C=[N:1][CH2:2]C#[N+]1 ([1,2] hydrogen shift): broken N1-H3; formed C2-H3; reaction energy 39 ± 3 kJ/mol

O=C(F)C1=[CH:1][NH:2]C=C=N1 → [O-]/C(F)=C1/[N+]#CC=[N:2][CH2:1]1 ([1,2] hydrogen shift): broken N2-H3; formed C1-H3; reaction energy 45 ± 3 kJ/mol

O=C(F)C1=C[NH:1]C=[C:2]=N1 → O=C(F)c1c[n:1]c[cH:2]n1 ([1,3] hydrogen shift): broken N1-H3; formed C2-H3; reaction energy -252 ± 3 kJ/mol

* * *

C[CH:4](ON)[S:3][CH:2]=C=[CH2:1] → C([CH3:1])#[CH:2].C[C:4](ON)=[S:3] (fragmentation): broken C2-S3, C4-H5; formed C1-H5; reaction energy 23 ± 2 kJ/mol

C=C=CS[CH:1]([CH3:2])[O:3]N → C=C=CS[CH:1]=[CH2:2].N[OH:3] (fragmentation): broken C1-O3, C2-H4; formed O3-H4; reaction energy 83 ± 2 kJ/mol

* * *

CC(C)(C[C:2](C)=[CH2:1])C[NH2:3] → CC1(C)C[C:2](C)([CH3:1])[NH:3]C1 (rearrangement): broken N3-H4; formed C1-H4, C2-N3; reaction energy -61 ± 3 kJ/mol

CC(C)(C[C:2](C)=[CH2:1])[CH2:3]N → CC1(C)C[C@H:2](C)[CH2:1][C@H:3]1N (rearrangement): broken C3-H4; formed C1-C3, C2-H4; reaction energy -69 ± 3 kJ/mol

C=C(C)C[C:1](C)(C)[CH2:2][NH2:3] → C=C(C)C[CH:1](C)C.[CH2:2]=[NH:3] (fragmentation): broken C1-C2, N3-H4; formed C1-H4; reaction energy 88 ± 3 kJ/mol

C=[C:1]([CH3:2])[CH2:3]C(C)(C)CN → C=[C:1]=[CH2:2].CC(C)(CN)[CH3:3] (fragmentation): broken C1-C3, C2-H4; formed C3-H4; reaction energy 147 ± 3 kJ/mol

* * *

C[N:3](C#[N:4])[CH:2](Cl)C(O)=[CH2:1] → C[N:3]=C=[N:4][CH2:1]/C(O)=[CH:2]/Cl ([3,3] sigmatropic shift): broken C2-N3; formed C1-N4; reaction energy 18 ± 3 kJ/mol

C[N:3](C#[N:4])[CH:2](Cl)C(O)=[CH2:1] → C[N:3]=C=[N:4][CH2:1]/C(O)=[CH:2]\Cl ([3,3] sigmatropic shift): broken C2-N3; formed C1-N4; reaction energy 30 ± 3 kJ/mol

N#C[N:3]([CH:2](Cl)C(O)=[CH2:1])[CH3:4] → N#C[N:3]=[CH2:4].O/C([CH3:1])=[CH:2]\Cl (fragmentation): broken C2-N3, C4-H5; formed C1-H5; reaction energy 62 ± 3 kJ/mol

CN(C#N)C(Cl)C(=[CH2:1])[OH:2] → CN(C#N)C(Cl)C([CH3:1])=[O:2] ([1,3] hydrogen shift): broken O2-H3; formed C1-H3; reaction energy -39 ± 3 kJ/mol

* * *

C[C:1](N)([OH:2])[S:3]C(CCl)=[O:4] → C[C:1](N)=[O:2].ClCC(=[S:3])[OH:4] (fragmentation): broken C1-S3, O2-H5; formed O4-H5; reaction energy 10 ± 3 kJ/mol

C[C:1](O)([NH2:2])[S:3]C(CCl)=[O:4] → C[C:1](O)=[NH:2].ClCC(=[S:3])[OH:4] (fragmentation): broken C1-S3, N2-H5; formed O4-H5; reaction energy 55 ± 3 kJ/mol

* * *

CC1(C=O)C(=O)S[NH:3][CH2:2][S:1]1 → CC(C=O)(C(=O)S[N:3]=[CH2:2])[SH:1] (rearrangement): broken S1-C2, N3-H4; formed S1-H4; reaction energy 63 ± 3 kJ/mol

C[C:1]1(C=[O:2])C(=O)SN[CH2:4][S:3]1 → C/[C:1](=C/[OH:2])C(=O)SN[CH:4]=[S:3] (rearrangement): broken C1-S3, C4-H5; formed O2-H5; reaction energy 22 ± 3 kJ/mol

C[C:1]1(C=O)SCN[S:2][C:3]1=O → C[C:1]1(C=O)SCN[S:2]1.[O+]#[C-:3] (loss of carbon monoxide): broken C1-C3, S2-C3; formed C1-S2; reaction energy 33 ± 3 kJ/mol

CC1(C=O)S[CH2:1][NH:2][S:3]C1=[O:4] → CC(C=O)(S[CH:1]=[NH:2])C(=[S:3])[OH:4] (rearrangement): broken C1-H5, N2-S3; formed O4-H5; reaction energy 17 ± 3 kJ/mol

C[C:1]1([CH:2]=O)SC[NH:3]SC1=O → C[C:1]1=C([O-])[S+]=[N:3]CS1.O=[CH2:2] (loss of formaldehyde): broken C1-C2, N3-H4; formed C2-H4; reaction energy 245 ± 9 kJ/mol

* * *

C1CP([C:2]#[N:1])N1.Cl/[C:3](Br)=C1/C[PH:4]1 → Cl[C:3](Br)(C1=[P:4]C1)[C:2](P1CCN1)=[NH:1] (addition): broken P4-H5; formed N1-H5, C2-C3; reaction energy -18 ± 4 kJ/mol

C1CP([C:2]#[N:1])N1.Cl/C(Br)=C1/C[PH:3]1 → Cl/C(Br)=C1/C[P:3]1[C:2](P1CCN1)=[NH:1] (addition): broken P3-H4; formed N1-H4, C2-P3; reaction energy -32 ± 4 kJ/mol

* * *

CN1CCC[C@@]1(C)[C@@H:2]([CH3:1])[NH2:3] → CN1CCCC1(C)[CH:2]=[CH2:1].[NH3:3] (loss of ammonia): broken C1-H4, C2-N3; formed N3-H4; reaction energy 75 ± 3 kJ/mol

C[C@@H](N)[C@]1(C)C[CH2:1]C[N:2]1C → CC(N)C1(C)C[CH-:1]C[NH+:2]1C (hydrogen shift): broken C1-H3; formed N2-H3; reaction energy 311 ± 3 kJ/mol

C[C@@H](N)[C@:1]1(C)CCC[N:2]1[CH3:3] → C[C@@H](N)[C@H:1](C)CCC[N:2]=[CH2:3] (rearrangement): broken C1-N2, C3-H4; formed C1-H4; reaction energy 52 ± 3 kJ/mol

C[C@@H](N)[C@]1(C)CC[CH2:1][N:2]1[CH3:3] → C[C@@H](N)[C@](C)(CC[CH3:1])[N:2]=[CH2:3] (rearrangement): broken C1-N2, C3-H4; formed C1-H4; reaction energy 39 ± 3 kJ/mol

CN1CCC[C@@]1(C)[C@@H:2]([CH3:1])[NH2:3] → CN1CCCC1(C)[CH:2]=[NH:3].[CH4:1] (loss of methane): broken C1-C2, N3-H4; formed C1-H4; reaction energy 67 ± 3 kJ/mol

CN1CCC[C@@:3]1(C)[C@@H:1](C)[NH2:2] → CN1CCC[CH:3]1C.C[CH:1]=[NH:2] (fragmentation): broken C1-C3, N2-H4; formed C3-H4; reaction energy 78 ± 3 kJ/mol

* * *

CO[CH:1]1C=C(C)[C:2]1=O → CO/[CH:1]=C/C(C)=[C:2]=O (ring opening): broken C1-C2; reaction energy -4 ± 1 kJ/mol

C[C:4]1=C[CH:3]([O:2][CH3:1])C1=O → C[CH:4]1C=[CH:3]C1=O.[CH2:1]=[O:2] (loss of formaldehyde): broken C1-H5, O2-C3; formed C4-H5; reaction energy 57 ± 1 kJ/mol

C[O:1][CH:2]1C=C([CH3:3])C1=O → C[OH:1].O=C1C(=[CH2:3])C=[CH:2]1 (loss of methanol): broken O1-C2, C3-H4; formed O1-H4; reaction energy 87 ± 1 kJ/mol

CO[CH:1]1C=C(C)C1=[O:2] → CO[C:1]1=CC(C)=C1[OH:2] ([1,5] hydrogen shift): broken C1-H3; formed O2-H3; reaction energy 192 ± 1 kJ/mol

* * *

ClC1=[C-:3][S+]=C[CH2:4]1.FC1C[C:2](=[CH2:1])C1 → F[C@@H]1C[C@:2]([CH3:1])([c:3]2sc[cH:4]c2Cl)C1 (addition): broken C4-H5; formed C1-H5, C2-C3; reaction energy -431 ± 4 kJ/mol

* * *

C=C(CO)C[PH2:3].ClSC[C:2]#[N:1] → C=C(CO)C[PH:3][C:2](CSCl)=[NH:1] (addition): broken P3-H4; formed N1-H4, C2-P3; reaction energy -48 ± 3 kJ/mol

C=C(CP)C[OH:3].ClSC[C:2]#[N:1] → C=C(CP)C[O:3][C:2](CSCl)=[NH:1] (addition): broken O3-H4; formed N1-H4, C2-O3; reaction energy -70 ± 3 kJ/mol

ClSC[C:2]#[N:1].PCC(=[CH2:3])[CH2:4][OH:5] → PCC([CH2:3]/[N:1]=[C:2](/CSCl)[OH:5])=[CH2:4] (two become one): broken C4-O5; formed N1-C3, C2-O5; reaction energy -68 ± 3 kJ/mol